Lowest calculated barriers found (gas phase, electronic energies)

From O=C=C=C(O)C(=C=S)OCS
  O=C=C/C(O)=C1\OCSC1=S   barrier 28 ± 2 kcal/mol; ΔE = -47 ± 1 kcal/mol
  O=C1C=C(O)C(=C=S)OCS1   barrier 44 ± 1 kcal/mol; ΔE = -26 ± 1 kcal/mol
  O=C(C#CO)C(=C=S)OCS   barrier 55 ± 1 kcal/mol; ΔE = 21 ± 1 kcal/mol  ([1,5] hydrogen shift)